Easiest reactions found, calculated (gas phase, no zero-point energy; products apart; closed-shell steps only; machine-learned potential)

# O[SiH2]CSC1COC1
  C[C@@H]1CO[Si@@H](O)CS1   Ea = 62.7 ± 0.6 kcal/mol; ΔE = -67.1 ± 0.6 kcal/mol
  C=CSC[SiH2]O.C=O   Ea = 68.3 ± 2.1 kcal/mol; ΔE = 11.2 ± 0.6 kcal/mol  (retro-[2+2] cycloaddition)
  C[SiH](O)SC1COC1   Ea = 73.1 ± 0.6 kcal/mol; ΔE = -26.9 ± 0.6 kcal/mol
  O[Si@@H]1CS[C@@H]2CO[C@@H]21.[H][H]   Ea = 75.6 ± 0.6 kcal/mol; ΔE = 10.0 ± 0.6 kcal/mol  (loss of hydrogen)
  C=C(CO)SC[SiH2]O   Ea = 83.9 ± 0.6 kcal/mol; ΔE = -9.9 ± 0.6 kcal/mol

# CC[C@@H]1C=C(C)O[C@@H]1C
  CCC(=CC(C)=O)CC   Ea = 64.4 ± 0.4 kcal/mol; ΔE = -1.1 ± 0.4 kcal/mol
  C=CC(CC)CC(C)=O   Ea = 71.1 ± 0.4 kcal/mol; ΔE = 3.3 ± 0.4 kcal/mol

# C[C@@]1([C@@H](Cl)C#CO)CCNC1
  CC1(C=C=C=O)CCNC1.Cl   Ea = 38.9 ± 0.8 kcal/mol; ΔE = -0.9 ± 0.8 kcal/mol  (loss of hydrogen chloride)
  CC1=CNCC1.OC=C=CCl   Ea = 47.9 ± 0.8 kcal/mol; ΔE = 13.3 ± 0.8 kcal/mol
  C[C@]1(C=C=CO)CN[C@@H](Cl)C1   Ea = 56.0 ± 2.2 kcal/mol; ΔE = -17.0 ± 0.8 kcal/mol
  CC1=CCNC1.OC=C=CCl   Ea = 58.6 ± 0.8 kcal/mol; ΔE = 16.8 ± 0.8 kcal/mol
  C[C@@]1([C@@H](Cl)C=C=O)CCNC1   Ea = 61.2 ± 0.8 kcal/mol; ΔE = -31.6 ± 0.8 kcal/mol
  C[C@@]1([C@@H](Cl)C#CO)[CH-]C[NH2+]C1   Ea = 73.5 ± 0.8 kcal/mol; ΔE = 67.3 ± 0.8 kcal/mol  (hydrogen shift)

# CC1C=CNCO1
  C/C=C/C=N.C=O   Ea = 39.3 ± 0.5 kcal/mol; ΔE = 25.0 ± 0.5 kcal/mol  (retro-[4+2] cycloaddition)
  C=N/C=C\C(C)O   Ea = 64.9 ± 0.5 kcal/mol; ΔE = 11.3 ± 0.5 kcal/mol
  C.C1=COCN=C1   Ea = 81.8 ± 0.5 kcal/mol; ΔE = 14.5 ± 0.5 kcal/mol  (loss of methane)